Easiest reactions found, calculated (gas phase, electronic energies; relative to separate molecules; products apart, ions in contact; closed-shell steps only)

# C=C1C(C)N1N.P/C=C(\Cl)CS

| product | barrier (kcal/mol) | reaction energy (kcal/mol) |
|---|---|---|
| C[C@@H]1N(N)[C@@]1(C)[C@](Cl)(C=P)CS | 30.3 ± 0.8 | -31.5 ± 0.8 |


# FC(=C=S)[C@@H]1CC[C@H]2CN1N2

| product | barrier (kcal/mol) | reaction energy (kcal/mol) |
|---|---|---|
| C=NC(CCC=N)C(F)=C=S | 37.0 ± 2.1 | -20.8 ± 0.8 |


# O=C1C=N/C(=N\Cl)[C@@H]2C[C@H]12

| product | barrier (kcal/mol) | reaction energy (kcal/mol) |
|---|---|---|
| OC1=C2CC2/C(=N/Cl)N=C1 | 74.3 ± 0.7 | 33.8 ± 0.7 |
| O=C1C=CC/C(=N/Cl)N=C1 | 88.9 ± 0.7 | -3.2 ± 0.7 |


# C#C/C(F)=C(/C)C[SiH3]

| product | barrier (kcal/mol) | reaction energy (kcal/mol) |
|---|---|---|
| C=C(C)C(F)=C=C[SiH3] | 40.4 ± 0.6 | -0.5 ± 0.6 |
| C=C=C(F)C1(C)C[SiH2]1 | 47.6 ± 0.6 | 12.7 ± 0.6 |
| C=C=C(F)/C(C)=C\[SiH3] | 47.7 ± 0.6 | 1.5 ± 0.6 |
| C=C=C(F)/C(C)=C/[SiH3] | 48.1 ± 0.6 | 1.2 ± 0.6 |
| CC1C[SiH2]C=C=C1F | 60.6 ± 0.6 | -5.7 ± 0.6 |


# CO[C@@]1(C)CCS[C@H]1C(=O)F

| product | barrier (kcal/mol) | reaction energy (kcal/mol) |
|---|---|---|
| COC(C)(/C=C(\O)F)CC=S | 68.4 ± 0.8 | 36.4 ± 0.8 |
| C=C(CC[SH+]/C=C(\[O-])F)OC | 71.3 ± 0.8 | 50.9 ± 0.8 |
| C=C1CCSC1C(=O)F.CO | 71.8 ± 0.8 | 19.3 ± 0.8 |
| C[C@]12CCS[C@H]1[C@@](O)(F)CO2 | 80.3 ± 0.8 | -4.1 ± 0.8 |


# C/C=C/C(S)O[SiH2]P

| product | barrier (kcal/mol) | reaction energy (kcal/mol) |
|---|---|---|
| C/C=C/C=S.O[SiH2]P | 40.9 ± 0.6 | 7.4 ± 0.6 |
| C[C@@H]1C[C@@H](S)O[SiH2]P1 | 50.4 ± 0.6 | -20.0 ± 0.6 |
| CC/C=C/S.O=[SiH]P | 51.6 ± 0.6 | 23.8 ± 0.6 |
| C=C/C=C/O[SiH2]P.S | 57.2 ± 0.6 | 18.3 ± 0.6 |
| CC[C@@H]1S[C@H]1O[SiH2]P | 58.5 ± 0.6 | -4.0 ± 0.6 |
| CC[C@@H]1P[SiH2]O[C@@H]1S | 69.7 ± 0.6 | -17.4 ± 0.6 |


# C=C(C)SN=C=C=C=O

| product | barrier (kcal/mol) | reaction energy (kcal/mol) |
|---|---|---|
| CC(=S)CC(=C=O)C#N | 19.5 ± 0.6 | -29.6 ± 0.6 |
| C=C1CC(=O)C=C=NS1 | 61.9 ± 0.6 | -8.9 ± 0.7 |
| C#CC.O=C=C=CN=S | 80.5 ± 2.1 | 71.5 ± 2.1 |


# C1SCN2CC12.CN1CN1N

| product | barrier (kcal/mol) | reaction energy (kcal/mol) |
|---|---|---|
| C1=[N+]2CSCC12.CNC[N-]N | 45.9 ± 2.1 | 31.1 ± 2.1 |